Calculated reactions, lowest barriers found (gas phase, no zero-point energy; products in contact; machine-learned potential, ±3 kJ/mol)

**N#CCC([O-])(F)CCO**

| product | barrier (kJ/mol) | reaction energy (kJ/mol) |
|---|---|---|
| O=C(CF)CCO.[C-]#N | 187 | 116 |
| N#CCC1(O)CCO1.[F-] | 230 | 128 |
| N#CCC(O)(F)[CH-]CO | 241 | 174 |
| N=C1CC([O-])(F)CCO1 | 296 | 51 |